Computed reactions, easiest found (gas phase, no zero-point energy; relative to separate molecules; products apart, ions in contact)

{"reactant": "BrC1CN=CS1.CC1=NC1C=N", "reactions_kj_mol": [{"product": "CC1=NC1C=[NH2+].[Br-].c1cscn1", "barrier": 113, "reaction_energy": -80, "error": 4, "type": "loss of bromide"}, {"product": "C[C@@]1([C@@H]2N=C[C@H](Br)S2)N[C@H]1C=N", "barrier": 141, "reaction_energy": -112, "error": 4, "type": "addition"}, {"product": "C[C@@]1(N2CS[C@H](Br)C2)N=C1C=N", "barrier": 144, "reaction_energy": -15, "error": 4, "type": "addition"}, {"product": "CC1=N[C@@H]1CN[C@@H]1N=C[C@@H](Br)S1", "barrier": 171, "reaction_energy": -54, "error": 4, "type": "addition"}]}

---

{"reactant": "CC(=O)CC(O)=C=O", "reactions_kj_mol": [{"product": "C[C@@]12C[C@]1(O)C(=O)O2", "barrier": 116, "reaction_energy": 24, "error": 2}, {"product": "CC1C=C(O)C(=O)O1", "barrier": 120, "reaction_energy": -143, "error": 2}, {"product": "CC1(O)CC(=O)C1=O", "barrier": 122, "reaction_energy": -12, "error": 1}, {"product": "CC1=CC(O)C(=O)O1", "barrier": 144, "reaction_energy": -103, "error": 2}, {"product": "CC1(O)CC(=C=O)O1", "barrier": 233, "reaction_energy": 78, "error": 2}, {"product": "CC1CC(=O)C(=O)O1", "barrier": 264, "reaction_energy": -129, "error": 8}, {"product": "C/C(O)=C/C(O)=C=O", "barrier": 299, "reaction_energy": 30, "error": 1, "type": "[1,3] hydrogen shift"}]}

---

{"reactant": "CCC(=O)C=O.NPC1CCN1", "reactions_kj_mol": [{"product": "CC[C@@]1(OP(N)[C@H]2CCN2)CO1", "barrier": 181, "reaction_energy": -65, "error": 4}, {"product": "C=O.CCC#[O+].N[P-]C1CCN1", "barrier": 266, "reaction_energy": 251, "error": 9, "type": "loss of formaldehyde"}, {"product": "CC.NP(C(=O)C=O)C1CCN1", "barrier": 302, "reaction_energy": -6, "error": 4}, {"product": "CC.O=CC(=O)NPC1CCN1", "barrier": 342, "reaction_energy": -53, "error": 4}]}